Calculated reactions, lowest barriers found (electronic energies, gas phase; products apart; closed-shell steps only)

# C[C@H](N)[C@@H]1N[C@@H]1F
  C[C@H](N)[C@@H](F)C=N   Ea = 60.1 ± 0.5 kcal/mol; energy change -13.2 ± 0.5 kcal/mol
  C[C@H](N)[C@H]1C=N1.F   Ea = 61.7 ± 0.5 kcal/mol; energy change +21.7 ± 0.5 kcal/mol  (loss of hydrogen fluoride)
  CC(N)CC(=N)F   Ea = 67.1 ± 2.1 kcal/mol; energy change -24.7 ± 0.5 kcal/mol
# C[C@@H](CN)O[C@H](C)P
  CC(O)CN.CC=P   Ea = 50.2 ± 0.6 kcal/mol; energy change +11.3 ± 0.6 kcal/mol
  C=CP.CC(O)CN   Ea = 70.3 ± 0.6 kcal/mol; energy change +14.1 ± 0.6 kcal/mol
  C=CCN.CC(O)P   Ea = 70.7 ± 0.6 kcal/mol; energy change +19.9 ± 0.6 kcal/mol
  C[C-](C[NH3+])OC(C)P   Ea = 71.8 ± 0.6 kcal/mol; energy change +65.5 ± 0.6 kcal/mol  ([1,3] hydrogen shift)
  C[C@H]1CN[C@@H](C)O1.P   Ea = 94.6 ± 2.1 kcal/mol; energy change +5.0 ± 0.6 kcal/mol
  CC(C)OC(C)PN   Ea = 97.2 ± 2.1 kcal/mol; energy change -13.3 ± 0.6 kcal/mol
# CC1=C(C)C1ON
  CC1=CC1C.N=O   Ea = 50.6 ± 0.5 kcal/mol; energy change +32.4 ± 0.5 kcal/mol
  C=C1C=C1C.NO   Ea = 62.3 ± 0.5 kcal/mol; energy change +25.8 ± 0.5 kcal/mol
  C=C1C(=C)C1ON.[H][H]   Ea = 74.0 ± 0.5 kcal/mol; energy change +43.6 ± 0.5 kcal/mol  (loss of hydrogen)
# C=C=NC(OC)C(C)C
  CC#N.COC=C(C)C   Ea = 35.2 ± 0.7 kcal/mol; energy change -6.9 ± 0.6 kcal/mol
  C=C/N=C/C(C)C.C=O   Ea = 44.8 ± 0.6 kcal/mol; energy change +5.9 ± 0.6 kcal/mol  (loss of formaldehyde)
  C=C/N=C/OC.C=CC   Ea = 57.0 ± 0.6 kcal/mol; energy change +9.9 ± 0.6 kcal/mol  (loss of propene)
  C#C/N=C\C(C)C.CO   Ea = 61.9 ± 0.6 kcal/mol; energy change +30.2 ± 0.6 kcal/mol  (loss of methanol)
  CC1=NC(C(C)C)OC1   Ea = 71.3 ± 0.6 kcal/mol; energy change -33.9 ± 0.6 kcal/mol
  CO[C@H]1N=C(C)C[C@@H]1C   Ea = 72.7 ± 0.7 kcal/mol; energy change -30.0 ± 0.6 kcal/mol